Lowest calculated barriers found (gas phase, no zero-point energy; products apart; ±0.7 kcal/mol)

reaction, barrier, reaction energy (kcal/mol)
NC(=O)Cc1ccccc1>>N=C(O)Cc1ccccc1  45.8  11.0
NC(=O)Cc1ccccc1>>N/C(O)=C\c1ccccc1  63.4  20.3
NC(=O)Cc1ccccc1>>C=C1C=CC=CC1.N=C=O  73.9  48.3
NC(=O)Cc1ccccc1>>N.O=C=Cc1ccccc1  79.1  35.9
NC(=O)Cc1ccccc1>>Cc1ccccc1.N=C=O  86.2  16.2
NC(=O)Cc1ccccc1>>O=C1CC2=CCC=CC2N1  93.3  24.8
NC(=O)Cc1ccccc1>>O=C1C[C@@H]2C=CC=C[C@H]2N1  93.4  28.3
NC(=O)Cc1ccccc1>>O=C1CC2=CC=CCC2N1  93.9  21.7
NC(=O)Cc1ccccc1>>NC(=O)C=C1C=CCC=C1  99.9  26.0
NC(=O)Cc1ccccc1>>N=C1C[C@@H]2C=CC=C[C@H]2O1  100.1  44.5